Easiest reactions found, calculated (gas phase, electronic energies; relative to separate molecules; products apart, ions in contact)

# C=CN(C)C.Fc1ccc(CBr)cc1

| product | reaction energy (kcal/mol) | barrier (kcal/mol) |
|---|---|---|
| CN(C)[C@@H]1C[C@H]2C=C(F)[C@@H]1C=C2CBr | +6 ± 1 | 36 ± 1 |
| CN(C)[C@@H]1C[C@]2(CBr)C=C[C@@]1(F)C=C2 | +7 ± 1 | 40 ± 1 |
| C=C(C1C=C(CBr)CC=C1F)N(C)C | +9 ± 1 | 69 ± 1 |

# C#CCBr.C=CN(C)C

| product | reaction energy (kcal/mol) | barrier (kcal/mol) |
|---|---|---|
| C#CCCC(Br)N(C)C | -31 ± 1 | 28 ± 1 |
| CC(C=C=CBr)N(C)C | -22 ± 1 | 33 ± 1 |

# C=CN(C)C.O=CCBr

| product | reaction energy (kcal/mol) | barrier (kcal/mol) |
|---|---|---|
| CN(C)[C@@H]1CC[C@@H](Br)O1 | -32 ± 1 | 19 ± 1 |
| CN(C)[C@@H]1CC[C@H](Br)O1 | -31 ± 1 | 21 ± 1 |
| CN(C)C(CBr)CC=O | -20 ± 1 | 41 ± 1 |
| CN(C)/C=C\C(O)CBr | -15 ± 1 | 43 ± 1 |
| CN(C)CCO/C=C/Br | -1 ± 1 | 49 ± 1 |
| C=C(C(O)CBr)N(C)C | -17 ± 1 | 72 ± 1 |

# C=CN(C)C.CBr

| product | reaction energy (kcal/mol) | barrier (kcal/mol) |
|---|---|---|
| CCC(Br)N(C)C | -29 ± 1 | 54 ± 1 |
| C=C[N+](C)(C)C.[Br-] | +7 ± 1 | 55 ± 1 |
| CC(CBr)N(C)C | -19 ± 1 | 62 ± 1 |
| C.C=CN(C)CBr | -9 ± 1 | 67 ± 1 |
| CN(C)CCCBr | -20 ± 1 | 77 ± 2 |

# C=CN(C)C.NCBr

| product | reaction energy (kcal/mol) | barrier (kcal/mol) |
|---|---|---|
| C=C[NH+](C)C.C=N.[Br-] | +12 ± 1 | 13 ± 1 |
| C=N.CC(Br)N(C)C | -2 ± 1 | 19 ± 1 |
| CN(C)C(Br)CCN | -20 ± 1 | 24 ± 1 |
| CC(Br)N(C)C.[CH]N | +34 ± 1 | 60 ± 1 |

# C=CN(C)C.CCBr

| product | reaction energy (kcal/mol) | barrier (kcal/mol) |
|---|---|---|
| C=C.CC(Br)N(C)C | -1 ± 1 | 43 ± 1 |
| C[C@@H](Br)[C@H](C)N(C)C | -20 ± 1 | 65 ± 1 |
| CC(Br)C[CH-][NH+](C)C | +35 ± 1 | 72 ± 1 |
| C[NH+](C)[CH-]CCCBr | +40 ± 1 | 76 ± 1 |
| CN(C)CCCCBr | -18 ± 1 | 96 ± 1 |

# C=CN(C)C.O=C(O)CBr

| product | reaction energy (kcal/mol) | barrier (kcal/mol) |
|---|---|---|
| CC(O/C(O)=C\Br)N(C)C | +6 ± 1 | 26 ± 1 |
| CC(O/C(O)=C/Br)N(C)C | +6 ± 1 | 29 ± 1 |
| CN(C)CCOC(=O)CBr | -10 ± 1 | 43 ± 1 |

# C=CN(C)C.FC(F)CBr

| product | reaction energy (kcal/mol) | barrier (kcal/mol) |
|---|---|---|
| CN(C)C(Br)CCC(F)F | -31 ± 1 | 51 ± 1 |
| CN(C)[C@@H](F)C[C@@H](F)CBr | -24 ± 1 | 70 ± 1 |